Calculated reactions (gas phase, electronic energies; products apart; closed-shell steps only; ±2 kJ/mol)

NCC[CH2:1][CH2:2][NH2:3] → NCC[CH:1]=[CH2:2].[NH3:3] (loss of ammonia): broken C1–H4, C2–N3; formed N3–H4; activation energy 308 kJ/mol, reaction energy +56 kJ/mol

NC[CH2:1][CH2:2][CH2:3][NH2:4] → NC[CH:1]=[CH2:2].[CH2-:3][NH3+:4] (fragmentation): broken C1–H5, C2–C3; formed N4–H5; activation energy 374 kJ/mol, reaction energy +374 kJ/mol

C(C[NH2:1])C[CH2:2][NH2:3] → C1C[NH:1][CH2:2]C1.[NH3:3] (loss of ammonia): broken N1–H4, C2–N3; formed N1–C2, N3–H4; activation energy 381 kJ/mol, reaction energy +16 kJ/mol

NCC[CH2:1][CH2:2][NH2:3] → NCC[CH:1]([CH3:2])[NH2:3] (rearrangement): broken C1–H4, C2–N3; formed C1–N3, C2–H4; activation energy 487 kJ/mol, reaction energy -12 kJ/mol

---

CSC(C[NH2:1])C[C:2]#[N:3] → CSC1C[NH:1][C:2](=[NH:3])C1 (rearrangement): broken N1–H4; formed N1–C2, N3–H4; activation energy 276 kJ/mol, reaction energy -22 kJ/mol

C[S:3][CH:2](CN)[CH2:1]C#N → C[SH:3].N#C/[CH:1]=[CH:2]/CN (loss of methanethiol): broken C1–H4, C2–S3; formed S3–H4; activation energy 288 kJ/mol, reaction energy +97 kJ/mol

C[S:3][CH:2](CN)[CH2:1]C#N → C[SH:3].N#C/[CH:1]=[CH:2]\CN (loss of methanethiol): broken C1–H4, C2–S3; formed S3–H4; activation energy 289 kJ/mol, reaction energy +98 kJ/mol

CS[CH:2]([CH2:1]C#[N:4])[CH2:3]N → C(=[CH2:1])=[NH:4].CS/[CH:2]=[CH:3]\N (fragmentation): broken C1–C2, C3–H5; formed N4–H5; activation energy 301 kJ/mol, reaction energy +182 kJ/mol

CSC(CN)[CH2:1]C#[N:2] → CSC(CN)[CH:1]=C=[NH:2] (rearrangement): broken C1–H3; formed N2–H3; activation energy 397 kJ/mol, reaction energy +113 kJ/mol

CS[CH:1](CN)C[C:2]#[N:3] → CS[C:1]1(CN)C[C:2]1=[NH:3] (rearrangement): broken C1–H4; formed C1–C2, N3–H4; activation energy 467 kJ/mol, reaction energy +155 kJ/mol

---

C[C@H](S)[C@H]1[C@@H](O)[C@H](C)[O:3][C@H:1]1[CH3:2] → C[C@H](S)[C@@H]([C@@H](O)[C@H](C)[OH:3])[CH:1]=[CH2:2] (rearrangement): broken C1–O3, C2–H4; formed O3–H4; activation energy 287 kJ/mol, reaction energy +62 kJ/mol

C[C@H](S)[C@H]1[C@@H](O)[C@H:2]([CH3:3])[O:1][C@H]1C → C[C@H](S)[C@@H]([C@@H](O)[CH:2]=[CH2:3])[C@H](C)[OH:1] (rearrangement): broken O1–C2, C3–H4; formed O1–H4; activation energy 288 kJ/mol, reaction energy +64 kJ/mol

C[C@@H]1O[C@@H:2]([CH3:3])[C@@H:1]([C@H](C)S)[C@H]1O → C[C@H](O[CH:2]=[CH2:3])[C@H](O)[CH2:1][C@H](C)S (rearrangement): broken C1–C2, C3–H4; formed C1–H4; activation energy 477 kJ/mol, reaction energy +75 kJ/mol